Calculated reactions, lowest barriers found (gas phase, electronic energies; reactants and products apart; closed-shell steps only; from a machine-learned potential)

Start: C[C@@H]1C(=S)[Si@]2(C)S[C@H]12
- C/C=C\S[Si](C)=C=S: Ea = 39.8 ± 0.6 kcal/mol, reaction energy 22.5 ± 0.6 kcal/mol
- C=[Si]1SCC(C)C1=S: Ea = 72.2 ± 0.6 kcal/mol, reaction energy 4.3 ± 0.6 kcal/mol
- C=[Si]1S[C@@H]1[C@H](C)C=S: Ea = 78.5 ± 0.7 kcal/mol, reaction energy 33.9 ± 0.6 kcal/mol


Start: C/C=C(/CC)SSC(=N)[SiH2]N
- C/C=C(/CC)[SH]=S.N#C[SiH2]N: Ea = 22.4 ± 0.8 kcal/mol, reaction energy 24.9 ± 0.8 kcal/mol
- C/C=C1\SS[C@@](N)([SiH2]N)[C@H]1C: Ea = 49.4 ± 0.8 kcal/mol, reaction energy -9.5 ± 0.8 kcal/mol
- C/C=C(/CC)SS/C(N)=[SiH]\N: Ea = 53.7 ± 0.8 kcal/mol, reaction energy 24.9 ± 0.8 kcal/mol
- C=CC(=S)CC.N=C(S)[SiH2]N: Ea = 55.6 ± 0.8 kcal/mol, reaction energy 27.8 ± 0.8 kcal/mol


Start: CC1(C)CBNC1
- CC1(C)C=[NH+][BH2-]C1: Ea = 64.4 ± 0.5 kcal/mol, reaction energy 28.6 ± 0.5 kcal/mol
- C=C(C)CNBC: Ea = 80.8 ± 2.1 kcal/mol, reaction energy 14.4 ± 0.5 kcal/mol
- B=NCC(C)(C)C: Ea = 89.7 ± 0.5 kcal/mol, reaction energy 22.0 ± 0.5 kcal/mol
- CC(C)(C)CB=N: Ea = 95.5 ± 0.5 kcal/mol, reaction energy 9.2 ± 0.5 kcal/mol
- C=BNCC(C)C: Ea = 97.0 ± 0.5 kcal/mol, reaction energy 36.0 ± 0.5 kcal/mol
- C=C(C)CBNC: Ea = 106.4 ± 0.5 kcal/mol, reaction energy 17.5 ± 0.5 kcal/mol
- CC1(C)C=NBC1.[H][H]: Ea = 106.4 ± 2.1 kcal/mol, reaction energy 51.6 ± 0.5 kcal/mol
- C=NBCC(C)C: Ea = 113.0 ± 0.5 kcal/mol, reaction energy 26.0 ± 0.5 kcal/mol
- CC1CBNCC1: Ea = 126.7 ± 0.7 kcal/mol, reaction energy -2.5 ± 0.5 kcal/mol


Start: CNCO/N=C(\O)S
- C=NC.O/N=C(\O)S: Ea = 24.5 ± 0.6 kcal/mol, reaction energy 18.1 ± 0.6 kcal/mol
- CNCONC(O)=S: Ea = 31.4 ± 0.6 kcal/mol, reaction energy -3.5 ± 0.6 kcal/mol
- C=NC.[O-]/[NH+]=C(\O)S: Ea = 37.1 ± 0.6 kcal/mol, reaction energy 30.4 ± 0.6 kcal/mol
- C=NC.O=NC(O)S: Ea = 57.0 ± 0.6 kcal/mol, reaction energy 40.2 ± 0.6 kcal/mol


Start: CN[C@@]1(N)C[C@]1(C)C(=O)Br
- Br.CN[C@@]12C[C@]1(C)C(=O)N2: Ea = 24.1 ± 0.7 kcal/mol, reaction energy 21.5 ± 0.7 kcal/mol
- C/N=C1/CC1(C)C(=O)Br.N: Ea = 62.4 ± 0.7 kcal/mol, reaction energy 24.4 ± 0.7 kcal/mol


Start: CC(=O)C(O)N=O
- CC(O)(C=O)N=O: Ea = 22.9 ± 2.1 kcal/mol, reaction energy 3.2 ± 0.5 kcal/mol
- CC(=O)O/N=C/O: Ea = 42.4 ± 0.5 kcal/mol, reaction energy -25.7 ± 0.5 kcal/mol
- CC(=O)/C(O)=N\O: Ea = 53.1 ± 0.5 kcal/mol, reaction energy -18.7 ± 0.5 kcal/mol
- C=C(O)C(O)N=O: Ea = 71.6 ± 0.5 kcal/mol, reaction energy 11.3 ± 0.5 kcal/mol


Start: C[C@@]12O[C@@H]1C2=S.S=COCCl
- C[C@@]12O[C@@H]1[C@]21S[C@H](OCCl)S1: Ea = 15.1 ± 0.8 kcal/mol, reaction energy -17.2 ± 0.8 kcal/mol
- C[C@@]12OC1=C2S[C@@H](S)OCCl: Ea = 18.8 ± 0.8 kcal/mol, reaction energy 11.4 ± 0.8 kcal/mol


Start: C#CCCP(C)(C)=O
- C=C=CCP(C)(C)=O: Ea = 58.0 ± 0.6 kcal/mol, reaction energy -1.6 ± 0.6 kcal/mol
- C#CCCP(=C)(C)O: Ea = 58.0 ± 0.6 kcal/mol, reaction energy 36.5 ± 0.6 kcal/mol
- CP1(C)=C(C=O)CC1: Ea = 66.3 ± 0.7 kcal/mol, reaction energy 26.2 ± 0.6 kcal/mol
- C=C1CCP(C)(=O)C1: Ea = 85.2 ± 2.1 kcal/mol, reaction energy -27.8 ± 0.6 kcal/mol
- C=P1(C)CCC=CO1: Ea = 90.9 ± 0.6 kcal/mol, reaction energy 13.2 ± 0.6 kcal/mol
- C=C1CCP(=C)(C)O1: Ea = 92.2 ± 0.6 kcal/mol, reaction energy 12.6 ± 0.6 kcal/mol
- CP1(C)=CCC=CO1: Ea = 96.7 ± 0.6 kcal/mol, reaction energy 21.7 ± 0.6 kcal/mol
- C[PH]1(C)CC=C=CO1: Ea = 99.2 ± 0.6 kcal/mol, reaction energy 67.3 ± 0.6 kcal/mol